Lowest calculated barriers found (gas phase, electronic energies; products apart; closed-shell steps only)

**O=C=C1C=NSC1(F)Cl**

| product | barrier (eV) | reaction energy (eV) | kind |
|---|---|---|---|
| O=C(Cl)c1cnsc1F | 1.04 ± 0.03 | -1.04 ± 0.03 | [1,3] shift of a group |
| O=C(F)c1cnsc1Cl | 1.39 ± 0.03 | -1.55 ± 0.03 | [1,3] shift of a group |
| [O+]#CC(/C=N/[S-])=C(/F)Cl | 2.71 ± 0.09 | +2.56 ± 0.09 | ring opening |
| [C-]#[N+]SC(F)(Cl)C=C=O | 3.51 ± 0.03 | +1.36 ± 0.03 |  |
| O=CC1=C=NSC1(F)Cl | 3.90 ± 0.03 | +2.79 ± 0.09 | [1,3] hydrogen shift |

**CCOC(F)C#CCO**

| product | barrier (eV) | reaction energy (eV) | kind |
|---|---|---|---|
| CC=O.OCC=C=CF | 2.16 ± 0.03 | +0.51 ± 0.03 | loss of acetaldehyde |
| CCOC=C=C=CO.F | 2.64 ± 0.03 | +0.83 ± 0.03 | loss of hydrogen fluoride |
| C=C.OCC#CC(O)F | 3.02 ± 0.03 | +0.76 ± 0.03 | loss of ethylene |
| OCC1=CC(F)OCC1 | 3.37 ± 0.03 | -1.65 ± 0.03 |  |
| CCOC(F)/C=C1\CO1 | 3.48 ± 0.03 | +0.03 ± 0.03 |  |
| C#CC(F)OCC.C=O | 3.78 ± 0.03 | +0.88 ± 0.03 | loss of formaldehyde |

**C=CC/C(C)=N/CO**

| product | barrier (eV) | reaction energy (eV) | kind |
|---|---|---|---|
| C[C@@H]1C[C@@]1(C)/N=C/O | 2.64 ± 0.03 | -0.21 ± 0.02 |  |

**CPCC(C)(C)S**

| product | barrier (eV) | reaction energy (eV) | kind |
|---|---|---|---|
| C=C(C)CPC.S | 2.80 ± 0.02 | +0.90 ± 0.02 | loss of hydrogen sulfide |
| CPC=C(C)C.S | 2.83 ± 0.02 | +0.84 ± 0.02 | loss of hydrogen sulfide |
| CC(C)=S.CPC | 3.37 ± 0.02 | +0.78 ± 0.02 |  |
| CPC(S)C(C)C | 3.57 ± 0.02 | +0.05 ± 0.02 |  |
| CPSC(C)(C)C | 3.70 ± 0.02 | -0.53 ± 0.02 |  |